Easiest reactions found, calculated (electronic energies, gas phase; products apart; closed-shell steps only; from a machine-learned potential)

From C[C@H]1C[C@@H](F)[C@@](C)(N)O1

| product | barrier (kJ/mol) | reaction energy (kJ/mol) |
|---|---|---|
| C=C(N)[C@H](F)C[C@H](C)O | 236 ± 3 | +53 ± 3 |
| CC(=N)[C@H](F)C[C@H](C)O | 245 ± 3 | +40 ± 3 |
| C[C@H]1C=C[C@@](C)(N)O1.F | 246 ± 3 | +56 ± 3 |
| C[C@H]1C[C@H](C)[C@@](N)(F)O1 | 295 ± 3 | -40 ± 3 |
| CC(=O)[C@H](F)C[C@H](C)N | 301 ± 3 | +21 ± 3 |
| C=C1O[C@@H](C)C[C@H]1F.N | 324 ± 3 | +89 ± 3 |
| C[C@@H]1O[C@](C)(N)C[C@@H]1F | 345 ± 3 | -4 ± 3 |

From C#CC(=S)CC(=C)C

| product | barrier (kJ/mol) | reaction energy (kJ/mol) |
|---|---|---|
| C=C(C)CC=C=C=S | 136 ± 3 | -7 ± 2 |
| CC1=CCC2=C(C1)S2 | 252 ± 3 | +16 ± 2 |
| CC12C=C=C(C1)SC2 | 270 ± 9 | +158 ± 2 |

From CC(C)SC1CO1

| product | barrier (kJ/mol) | reaction energy (kJ/mol) |
|---|---|---|
| CC(C)SCC=O | 208 ± 9 | -96 ± 2 |
| CC(C)OCC=S | 282 ± 2 | -20 ± 2 |
| CC(C)SC1[CH-][OH+]1 | 300 ± 2 | +268 ± 2 |
| CC1(C)SC1CO | 312 ± 2 | -79 ± 2 |
| CC(C)=S.CC=O | 337 ± 9 | -26 ± 2 |

From S[C@H]1C[C@@H]2C[C@]2(S)C1

| product | barrier (kJ/mol) | reaction energy (kJ/mol) |
|---|---|---|
| S=C1CCCC(S)C1 | 227 ± 2 | -70 ± 2 |
| C[C@H]1C[C@H](S)CC1=S | 228 ± 2 | -59 ± 2 |
| C=C1C[C@@H](S)C[C@H]1S | 264 ± 9 | -31 ± 2 |
| S.S[C@@]12CC=C[C@@H]1C2 | 271 ± 2 | +73 ± 2 |
| S.S[C@@]12C=CC[C@@H]1C2 | 283 ± 2 | +72 ± 2 |
| C[C@@H](S)C[C@@H]1CC1=S | 344 ± 2 | +90 ± 2 |
| S.S[C@@H]1C=C2C[C@H]2C1 | 394 ± 2 | +232 ± 2 |